Loss of isocyanic acid, calculated (gas phase, electronic energies; products apart; closed-shell steps only; from a machine-learned potential, ±3 kJ/mol)

barrier, reaction energy in kJ/mol
- CC[C@@H]1CC[C@@H]1C(N)=O → CCC1CCC1.N=C=O: 372, 75
- C[C@@H](OC(N)=O)[C@](C)(N)C=O → C[C@@H](O)[C@](C)(N)C=O.N=C=O: 250, 91
- CC1=CSC(N(C)C(=N)O)O1 → CNC1OC(C)=CS1.N=C=O: 166, 29
- N#COC1NCCO1 → C1=NCCO1.N=C=O: 9, -60